Loss of hydrogen cyanide, calculated (gas phase, no zero-point energy; products apart; closed-shell steps only; ±0.5 kcal/mol)

reaction energy in kcal/mol
CCC(C)(C)C(C)CC=N → C#N.CCC(C)(C)C(C)C: 8.1
C=C(C)C(O)C=N → C#N.CC(C)=CO: 8.8
N=CN(C=S)CCl → C#N.S/C=N/CCl: 23.6
N=CN(C=S)CCl → C#N.S=CNCCl: 12.8
C=NN(SN)C1CC1 → C#N.N/[SH]=N\C1CC1: 23.9
CC(C)(N)CC=N → C#N.CC(C)(C)N: 8.1